Calculated reactions, lowest barriers found (gas phase, no zero-point energy; relative to separate molecules; products apart, ions in contact; closed-shell steps only; machine-learned potential)

reaction, barrier, reaction energy (kcal/mol)
CC(=S)n1ncnn1.N/C(O)=C/CS -> C[C@@](S)([C@H](CS)C(=N)O)n1ncnn1 | 9 ± 1 | -25 ± 1
CC(=S)n1ncnn1.N/C(O)=C/CS -> CC(S)(N/C(O)=C/CS)n1ncnn1 | 22 ± 1 | -12 ± 1
CC(=S)n1ncnn1.N/C(O)=C/CS -> CC(=S)N1N=CN[N-]1.[NH2+]=C(O)/C=C/S | 45 ± 2 | 43 ± 2
CC(=S)n1ncnn1.N/C(O)=C/CS -> CC(=S)N1N=NCN1C(CS)C(=N)O | 58 ± 1 | 9 ± 1
BCC(=C)N=C.CSSC1CO1 -> BC/C(C[C@@H]1O[C@@H]1SSC)=N/C | 58 ± 1 | -25 ± 1
C=C1C[C@@H](O)[C@H]1C(=N)O -> C=C(/C=C(\N)O)CC=O | 31 ± 1 | -5 ± 1
C=C1C[C@@H](O)[C@H]1C(=N)O -> C=C1C[C@@H](O)[C@H]1C(N)=O | 36 ± 1 | -14 ± 1
C=C1C[C@@H](O)[C@H]1C(=N)O -> C/C(=C\C(=N)O)CC=O | 42 ± 1 | -14 ± 1
C=C1C[C@@H](O)[C@H]1C(=N)O -> CC1=CC(O)C1.N=C=O | 50 ± 1 | 6 ± 1
C=C1C[C@@H](O)[C@H]1C(=N)O -> C=C(C)C(C=O)C(=N)O | 78 ± 1 | -12 ± 1
C=C1C[C@@H](O)[C@H]1C(=N)O -> C[C@]12C[C@@H](O)[C@H]1C(O)=N2 | 90 ± 1 | 8 ± 1
C=C(O)/C(=C\S)C(C)C -> C=C=C(C=S)C(C)C.O | 43 ± 1 | 26 ± 1
C=C(O)/C(=C\S)C(C)C -> CC(=O)/C(=C\S)C(C)C | 54 ± 1 | -13 ± 1
C=C(O)/C(=C\S)C(C)C -> CC(C)C1(CS)CC1=O | 57 ± 1 | 14 ± 1
C=C(O)/C(=C\S)C(C)C -> C=C(O)C(C=S)C(C)C | 62 ± 1 | 1 ± 1